Calculated reaction path (gas phase, electronic energies; ±0.7 kcal/mol)

CC/C(=C/C=N)OC → C/C=C(\C=C/N)OC ([1,5] hydrogen shift)

Reactant (Å):
C -0.934 1.640 1.531
C -0.531 0.194 1.292
C 0.088 -0.088 -0.047
C 0.313 0.867 -0.975
C 0.887 0.709 -2.303
N 1.328 -0.389 -2.798
O 0.458 -1.357 -0.318
C 0.055 -2.404 0.548
H -1.673 1.967 0.802
H -1.371 1.744 2.523
H -0.076 2.306 1.470
H -1.408 -0.447 1.412
H 0.173 -0.118 2.068
H 0.028 1.873 -0.712
H 0.912 1.640 -2.876
H 1.663 -0.213 -3.744
H 0.492 -3.305 0.129
H 0.427 -2.264 1.563
H -1.030 -2.510 0.568

Transition state (Å), 49.9 kcal/mol above it:
C -1.159 1.382 1.211
C -0.377 0.120 0.929
C 0.816 0.181 0.164
C 0.897 1.105 -0.933
C 0.017 0.667 -1.928
N -0.732 -0.418 -1.754
O 1.566 -0.897 -0.003
C 1.216 -2.108 0.668
H -1.223 2.002 0.318
H -2.169 1.127 1.525
H -0.699 1.969 2.005
H -0.847 -0.357 -0.163
H -0.448 -0.637 1.702
H 1.072 2.161 -0.801
H -0.138 1.316 -2.786
H -1.420 -0.531 -2.485
H 1.960 -2.832 0.363
H 1.246 -1.977 1.750
H 0.225 -2.429 0.349

Product (Å), at -4.5 kcal/mol:
C -1.445 0.928 1.017
C -0.311 -0.051 1.021
C 0.666 -0.088 0.099
C 0.754 0.753 -1.101
C -0.196 0.844 -2.045
N -1.383 0.138 -2.090
O 1.756 -0.913 0.168
C 1.867 -1.733 1.312
H -1.302 1.699 0.262
H -2.407 0.443 0.831
H -1.528 1.414 1.989
H -1.658 -0.308 -1.232
H -0.276 -0.740 1.854
H 1.697 1.251 -1.276
H -0.019 1.470 -2.909
H -2.142 0.586 -2.569
H 2.795 -2.282 1.199
H 1.902 -1.132 2.223
H 1.033 -2.435 1.378

Changing bonds at start, saddle and product (Å; atoms numbered as listed): C2–H12 1.09, 1.28, 2.64; N6–H12 5.02, 1.60, 1.01


C#CCN(CO)C(=O)CC → C#CC/N=C(/O)CC.C=O (loss of formaldehyde)

Reactant (Å):
C -2.007 1.831 1.659
C -1.402 0.792 1.596
C -0.652 -0.468 1.523
N -0.435 -0.954 0.171
C -1.475 -1.733 -0.479
O -2.296 -0.976 -1.323
C 0.501 -0.404 -0.663
O 0.485 -0.658 -1.859
C 1.539 0.507 -0.045
C 2.504 1.053 -1.081
H -2.552 2.741 1.709
H -1.190 -1.239 2.072
H 0.307 -0.343 2.023
H -2.113 -2.148 0.297
H -0.989 -2.536 -1.031
H -1.735 -0.712 -2.060
H 2.076 -0.051 0.727
H 1.021 1.321 0.468
H 3.021 0.246 -1.594
H 1.972 1.628 -1.835
H 3.240 1.697 -0.606

Transition state (Å), 29.9 kcal/mol above it:
C -1.458 1.594 2.410
C -0.997 0.546 2.036
C -0.441 -0.721 1.553
N -0.503 -0.852 0.110
C -1.974 -1.824 -0.692
O -2.102 -1.440 -1.874
C 0.273 -0.182 -0.666
O 0.156 -0.296 -1.971
C 1.339 0.768 -0.199
C 2.320 1.173 -1.288
H -1.871 2.514 2.743
H -1.018 -1.544 1.976
H 0.582 -0.833 1.918
H -2.688 -1.489 0.073
H -1.510 -2.794 -0.466
H -0.687 -0.811 -2.163
H 1.864 0.311 0.640
H 0.828 1.643 0.209
H 2.833 0.305 -1.696
H 1.810 1.672 -2.108
H 3.065 1.851 -0.877

Product (Å), at 23.0 kcal/mol:
C -0.754 1.469 2.961
C -0.426 0.450 2.407
C -0.035 -0.777 1.706
N -0.415 -0.772 0.298
C -2.931 -1.969 -1.316
O -2.364 -1.535 -2.295
C 0.243 -0.025 -0.501
O -0.097 0.014 -1.793
C 1.391 0.891 -0.179
C 2.347 1.111 -1.344
H -1.049 2.364 3.449
H -0.537 -1.621 2.179
H 1.038 -0.937 1.843
H -3.879 -2.514 -1.420
H -2.504 -1.823 -0.317
H -0.869 -0.572 -1.933
H 1.928 0.498 0.683
H 0.960 1.842 0.145
H 2.769 0.168 -1.685
H 1.841 1.573 -2.186
H 3.167 1.757 -1.032

Changing bonds at start, saddle and product (Å; atoms numbered as listed): N4–C5 1.45, 1.94, 3.22; O6–H16 0.96, 1.58, 1.82; O8–H16 2.23, 1.01, 0.98


C[C@@H](CN)C(=O)[C@H](C)CO → C/C=C(/O)C(C)CO.C=N

Reactant (Å):
C 1.955 -0.898 -0.635
C 0.633 -0.439 -1.241
C -0.359 -1.611 -1.334
N -1.608 -1.343 -2.029
C -0.012 0.691 -0.473
O -0.388 1.698 -1.035
C -0.275 0.530 1.021
C -1.780 0.572 1.278
C 0.414 1.667 1.767
O 1.824 1.647 1.611
H 2.439 -1.608 -1.305
H 2.631 -0.061 -0.472
H 1.803 -1.404 0.319
H 0.804 -0.052 -2.249
H -0.592 -1.966 -0.327
H 0.141 -2.437 -1.841
H -2.075 -0.537 -1.632
H -1.422 -1.107 -2.995
H 0.130 -0.421 1.374
H -1.988 0.519 2.347
H -2.292 -0.264 0.799
H -2.196 1.498 0.886
H 0.136 1.635 2.824
H 0.077 2.613 1.350
H 2.171 0.898 2.097

Transition state (Å), 45.3 kcal/mol above it:
C 1.995 -1.097 -0.443
C 0.907 -0.294 -1.091
C -0.806 -1.654 -1.610
N -1.707 -0.893 -2.201
C -0.027 0.474 -0.434
O -0.922 1.130 -1.125
C -0.201 0.484 1.067
C -1.673 0.413 1.459
C 0.424 1.757 1.638
O 1.828 1.821 1.451
H 2.340 -1.885 -1.114
H 2.856 -0.471 -0.205
H 1.666 -1.574 0.479
H 1.027 -0.070 -2.144
H -0.981 -1.955 -0.584
H -0.116 -2.271 -2.175
H -1.540 0.270 -1.673
H -1.503 -0.797 -3.190
H 0.332 -0.367 1.500
H -1.775 0.355 2.543
H -2.160 -0.459 1.025
H -2.203 1.293 1.104
H 0.168 1.839 2.699
H 0.010 2.622 1.122
H 2.232 1.147 2.002

Product (Å), at 25.4 kcal/mol:
C 2.202 -1.318 0.108
C 1.066 -0.616 -0.570
C -1.570 -1.354 -3.196
N -1.092 -0.188 -3.359
C 0.129 0.146 0.011
O -0.862 0.767 -0.692
C -0.009 0.439 1.476
C -1.344 -0.075 2.014
C 0.108 1.937 1.745
O 1.357 2.483 1.352
H 2.256 -2.361 -0.206
H 3.159 -0.860 -0.152
H 2.116 -1.313 1.191
H 1.026 -0.705 -1.651
H -1.577 -1.771 -2.194
H -1.973 -1.962 -4.003
H -0.777 0.569 -1.642
H -1.133 0.107 -4.331
H 0.801 -0.058 2.011
H -1.441 0.139 3.079
H -1.427 -1.152 1.872
H -2.170 0.400 1.489
H -0.077 2.121 2.808
H -0.645 2.471 1.169
H 2.050 1.973 1.774

Bond lengths, start to saddle to product (Å; atoms in order): C2–C3 1.54, 2.25, 3.79; N4–H17 1.01, 1.29, 1.90; O6–H17 2.86, 1.19, 0.97